[1,4] hydrogen shift, calculated (gas phase, no zero-point energy; closed-shell steps only; from a machine-learned potential)

barrier, reaction energy in kcal/mol
[O-][N+]#CC1CCC1 | ON=C=C1CCC1 | 70.0 ± 0.5 | 10.6 ± 0.5
C#CCC#[N+][O-] | C#CC=C=NO | 66.9 ± 0.4 | 5.0 ± 0.4
[O-][N+]#CCO | OC=C=NO | 61.8 ± 0.5 | 8.0 ± 0.3
C/N=C(/C=C/CS)N=N | C=N[C-](/C=C/CS)[NH+]=N | 40.3 ± 0.6 | 11.8 ± 0.6
N=C1OC2COC2=C1O | [NH2+]=C1OC2COC2=C1[O-] | 21.4 ± 0.7 | 12.0 ± 0.6
CC(=O)CC#[N+][O-] | CC(=O)C=C=NO | 69.1 ± 0.5 | 4.2 ± 0.5
C/C(NN)=C(/O)O/C=C/N | C/C(NN)=C(/[O-])OCC=[NH2+] | 43.4 ± 2.1 | 18.4 ± 2.1
CC/C=N/N=C(\C)OC | C=C([N-]/[NH+]=C/CC)OC | 44.2 ± 0.6 | 32.2 ± 0.6
CC(C)C#CN(C)P | CC(C)/C=[C-]/[N+](C)=P | 42.8 ± 0.6 | 15.0 ± 0.6
[O-][N+]#CC(F)F | ON=C=C(F)F | 66.9 ± 0.4 | 17.4 ± 0.4